Easiest computed reactions found for C=C/C=C/C=O, by partner (gas phase, no zero-point energy; relative to separate molecules)

formonitrile oxide: O=C/C=C/C1CC=NO1, barrier 11.2 ± 0.6 kcal/mol, ΔE -42.6 ± 0.6 kcal/mol
ammonia: C=CC(N)/C=C\O, barrier 21.7 ± 0.5 kcal/mol, ΔE -5.0 ± 0.5 kcal/mol
ethanol: C=C/C=C/C(O)OCC, barrier 36.2 ± 0.4 kcal/mol, ΔE -11.9 ± 0.4 kcal/mol
boron trifluoride: C=C[C@@H](F)[C@@H](C=O)B(F)F, barrier 38.3 ± 0.7 kcal/mol, ΔE 25.5 ± 0.7 kcal/mol
trimethylamine: C/C=C\C(C=O)CN(C)C, barrier 34.1 ± 0.7 kcal/mol, ΔE -18.1 ± 0.7 kcal/mol
aniline: N[C@@]12C=CC=C[C@@H]1CC=C[C@@H]2C=O, barrier 28.4 ± 0.9 kcal/mol, ΔE -1.4 ± 0.9 kcal/mol
vinyl alcohol: O=C[C@@H]1C=CC[C@@H](O)C1, barrier 24.2 ± 0.4 kcal/mol, ΔE -38.7 ± 0.4 kcal/mol